Isomers, calculated energies in kJ/mol (electronic energies, gas phase; best shapes found; ±2 kJ/mol)

| isomer | energy |
|---|---|
| CCC(=N)CC(C)O | 0 |
| CC/C(N)=C/C(C)O | 19 |
| CCC(=N)C(C)CO | 24 |

---

| isomer | energy |
|---|---|
| C/C=C(\N)C(=O)CO | 0 |
| CC/C(N)=C(\O)C=O | 4 |
| CCC(=N)C(=O)CO | 11 |
| CCC1(N)OCC1=O | 53 |